Computed reactions, easiest found (gas phase, electronic energies; products apart; ±0.6 kcal/mol)

**CNC(N)/C=C(/C)OC**

| product | barrier (kcal/mol) | reaction energy (kcal/mol) | kind |
|---|---|---|---|
| CN.CO/C(C)=C\C=N | 54.2 | 12.1 | loss of methylamine |
| C/N=C\C=C(\C)OC.N | 61.4 | 8.7 | loss of ammonia |
| C/C([O-])=C/C(N)[NH+](C)C | 66.7 | 7.2 | [1,5] shift of a group |
| CNC=C=C(C)OC.N | 71.6 | 23.0 | loss of ammonia |